CC(=O)OC(=O)CCN with 6 partners: lowest calculated barriers found (gas phase, no zero-point energy; reactants and products apart; machine-learned potential, ±3 kJ/mol)

- hydrogen chloride → CC(=O)O.NCCC(=O)Cl (barrier 54 kJ/mol, reaction energy -12 kJ/mol)
- vinyl alcohol → CC(O)(CC=O)OC(=O)CCN (barrier 102 kJ/mol, reaction energy -82 kJ/mol)
- phosphaethene → CPNCCC(=O)OC(C)=O (barrier 108 kJ/mol, reaction energy -134 kJ/mol)
- hydroxylamine → CC(=O)OC(O)(CCN)NO (barrier 124 kJ/mol, reaction energy -43 kJ/mol)
- hydrogen sulfide → CC(O)(S)OC(=O)CCN (barrier 165 kJ/mol, reaction energy -7 kJ/mol)
- ethanol → CCOC(C)(O)OC(=O)CCN (barrier 191 kJ/mol, reaction energy -47 kJ/mol)